Calculated relative energies of isomers, kcal/mol (electronic energies, gas phase; best shapes found; machine-learned potential, ±0.6 kcal/mol)

O=C1NCON1CO < OCN1OC=NC1O < N=CON(C=O)CO < O/C=N\C1ON1CO < OCN1OCN2OC12
0.0, 12.6, 14.0, 31.0, 66.9